Computed reactions and their energies (gas phase, no zero-point energy; reactants and products apart; from a machine-learned potential)

CC(C)(F)CS.N#CNO

| product | reaction energy (kJ/mol) | kind |
|---|---|---|
| CC(C)(F)CSC(=N)NO | -100 ± 3 | addition |
| CC(C)(F)C(S)C(=N)NO | -94 ± 3 | addition |

CC(C#CN)C(C)(C)O

| product | reaction energy (kJ/mol) | kind |
|---|---|---|
| CC(C)=O.CC=C=CN | +43 ± 3 | loss of acetone |
| C=C(C)O.CC=C=CN | +89 ± 3 |  |
| C=C(C)C(C)C#CN.O | +75 ± 3 | loss of water |
| CC(C=C=N)C(C)(C)O | -39 ± 3 |  |
| CC1=CC(N)OC1(C)C | -129 ± 3 |  |
| CC(C)=O.CCC#CN | +51 ± 3 | loss of acetone |

C=COC/C=C/OC

| product | reaction energy (kJ/mol) | kind |
|---|---|---|
| C=CC(CC=O)OC | -55 ± 1 | [3,3] sigmatropic shift |
| C=C=O.C=CCOC | +44 ± 1 | loss of ketene |
| C=C=COC.CC=O | +88 ± 1 | loss of acetaldehyde |
| C#C.CO/C=C/CO | +142 ± 1 | loss of acetylene |

C=COC/C=C/S(C)=O

| product | reaction energy (kJ/mol) | kind |
|---|---|---|
| C=CC(CC=O)S(C)=O | -69 ± 3 | [3,3] sigmatropic shift |
| C=COC/C=[C-]/[S+](C)O | +166 ± 3 | [1,3] hydrogen shift |
| C=COC/C=C/[S+]([CH2-])O | +126 ± 3 | [1,3] hydrogen shift |
| C=C=CS(C)=O.CC=O | +80 ± 3 | loss of acetaldehyde |
| C=COCCC=S(=C)=O | +194 ± 3 | [1,4] hydrogen shift |

C=COC(/C=C\S(C)(=O)=O)c1ccc(F)cc1

| product | reaction energy (kJ/mol) | kind |
|---|---|---|
| CS1(=O)=CC2CC(OC2c2ccc(F)cc2)O1 | +58 ± 5 |  |

C#COCN1CN[C@H]2OC[C@H]21

| product | reaction energy (kJ/mol) | kind |
|---|---|---|
| C#COCN1C=CNC1.C=O | +63 ± 3 | retro-[2+2] cycloaddition |
| C#COCN1CN=CC1CO | -55 ± 3 |  |

CCC/C(O)=C(/Br)N(C)CN

| product | reaction energy (kJ/mol) | kind |
|---|---|---|
| C=N.CCCC(O)/C(Br)=N/C | +74 ± 3 |  |
| C=N.CCC/C(O)=C(/Br)NC | +115 ± 3 |  |
| CCC.CN(CN)C(Br)=C=O | +124 ± 3 |  |

CCC=C=C(C)C(=O)Br

| product | reaction energy (kJ/mol) | kind |
|---|---|---|
| CCC#C/C(C)=C(\O)Br | +67 ± 3 | [1,5] hydrogen shift |
| C/C=C\C1=C(C)C1(O)Br | +117 ± 3 |  |
| C[C@H](C(=O)Br)C1=C[C@H]1C | +97 ± 3 |  |

C=C(O)BCC.CP1NC1(F)S

| product | reaction energy (kJ/mol) | kind |
|---|---|---|
| CC/[BH-]=C(/O)CC(F)(S)/[NH+]=P\C | -9 ± 9 |  |
| CCB[C@H](O)CN1P(C)[C@@]1(F)S | -34 ± 4 | addition |

C=CO[C@H](/C=C\CC#N)[C@H]1CO1

| product | reaction energy (kJ/mol) | kind |
|---|---|---|
| N#CC[C@@H](/C=C/[C@H]1CO1)CC=O | -83 ± 4 | [3,3] sigmatropic shift |
| N#CC[C@H](/C=C\[C@H]1CO1)CC=O | -74 ± 4 | [3,3] sigmatropic shift |
| C=COC(/C=C\CC#N)CC=O | -95 ± 4 |  |

C=CC/C(F)=C/PO

| product | reaction energy (kJ/mol) | kind |
|---|---|---|
| C[C@H]1C[C@@]1(F)/C=P\O | -4 ± 2 |  |
| C[C@H]1C[C@]1(F)/C=P\O | -4 ± 2 |  |
| C=CCC(=C)F.O=P | +110 ± 2 |  |
| OP[C@H]1CC=C[C@H]1F | -73 ± 2 |  |
| C=CC.OPC#CF | +218 ± 2 | loss of propene |

C=COC/C=C/C1CCC1

| product | reaction energy (kJ/mol) | kind |
|---|---|---|
| C=CC(CC=O)C1CCC1 | -76 ± 2 | [3,3] sigmatropic shift |
| C#C.OC/C=C/C1CCC1 | +132 ± 2 | loss of acetylene |
| C/C=[O+]/[CH-]/C=C/C1CCC1 | +156 ± 2 | [1,4] hydrogen shift |